[1,5] hydrogen shift, calculated (electronic energies, gas phase; closed-shell steps only)

barrier in kJ/mol
- CC(=O)C(=N)C1=C(N)NO1 → CC(=O)/C(N)=C1\ONC1=N: 79 ± 3
- C=N/C(CCOC)=N\P → C/N=C(/CCOC)N=P: 84 ± 3
- C[BH2-]/[O+]=C(/C)C=N → CBO/C(C)=C\N: 97 ± 2
- CC1=NC(S)=C(C)[SiH2]O1 → CC1=[SiH]OC(C)N=C1S: 206 ± 3
- CCC/C=C(C)/C=C(/C)O → CCCC/C(C)=C/C(C)=O: 223 ± 2
- CCC1=CC=C(C)C1 → C=C1C=CC(CC)C1: 326 ± 1